Easiest reactions found, calculated (gas phase, no zero-point energy; reactants and products apart; machine-learned potential)

product, barrier, reaction energy (kcal/mol)

Start: CC1=C2OC12Cl.N=C(CS)CCl
CC1=C(Cl)OC1SCC(=N)CCl	5.1 ± 0.8	-75.0 ± 0.8

* * *

Start: CN=C=C(N)C(=O)C1CC1
C/N=C1/C(=N)C1(O)C1CC1	49.9 ± 0.7	+44.2 ± 0.7
C/N=C/[C@@]1(N)C(=O)[C@@H]2C[C@@H]21	52.5 ± 2.1	+1.6 ± 0.7
C/N=C1\C(=N)C1(O)C1CC1	55.4 ± 0.7	+44.5 ± 0.7
C=N/[C-]=C(\[NH3+])C(=O)C1CC1	59.6 ± 0.7	+38.4 ± 0.7
C=CCC(=O)C(N)=C=NC	68.1 ± 2.1	-2.7 ± 0.7
C=NC#CN.O=CC1CC1	90.2 ± 0.7	+49.5 ± 0.7

* * *

Start: CC(=S)C(C)(C)C(C)C
C=CC.CC(C)=C(C)S	47.1 ± 0.6	+24.7 ± 0.6
CC(C)=C(C)C.CC=S	55.7 ± 0.6	+24.5 ± 0.6
C=C(S)C(C)(C)C(C)C	57.7 ± 0.7	+4.0 ± 0.6
C[C@@H]1C[C@](C)(S)C1(C)C	67.4 ± 0.6	+2.8 ± 0.6

* * *

Start: [O-]C1=C(CO)[N+](=S)N1S
O=C1/C(=C/O)N(S)N1S	40.7 ± 0.6	-6.1 ± 0.7